Computed reactions, easiest found (electronic energies, gas phase; reactants and products apart; closed-shell steps only; machine-learned potential)

{
 "reactant": "CC1SPN1C.CNC(=S)N=O",
 "reactions_kj_mol": [
  {
   "product": "CN/C(=N/O)SP1SC(C)N1C",
   "reaction_energy": -195,
   "barrier": 51,
   "error": 9,
   "type": "addition"
  }
 ]
}

---

{
 "reactant": "C=C=NOC(C)OCC",
 "reactions_kj_mol": [
  {
   "product": "CC#N.CCOC(C)=O",
   "reaction_energy": -311,
   "barrier": 87,
   "error": 3
  },
  {
   "product": "CC=O.CCOCC#N",
   "reaction_energy": -177,
   "barrier": 177,
   "error": 3,
   "type": "loss of acetaldehyde"
  },
  {
   "product": "C=CN=O.C=COCC",
   "reaction_energy": 87,
   "barrier": 247,
   "error": 3
  },
  {
   "product": "C=C=NO.C=COCC",
   "reaction_energy": 92,
   "barrier": 252,
   "error": 3
  },
  {
   "product": "CCO[C@H]1C[C@@H]2CN2O1",
   "reaction_energy": -41,
   "barrier": 328,
   "error": 3
  }
 ]
}

---

{
 "reactant": "CC[C@H](C=O)[C@H](N)Cl",
 "reactions_kj_mol": [
  {
   "product": "CCC(C=N)C=O.Cl",
   "reaction_energy": 73,
   "barrier": 113,
   "error": 2,
   "type": "loss of hydrogen chloride"
  }
 ]
}

---

{
 "reactant": "CN1CCCC(S)O1",
 "reactions_kj_mol": [
  {
   "product": "CN(O)CCCC=S",
   "reaction_energy": 59,
   "barrier": 176,
   "error": 2
  },
  {
   "product": "C=NCCCC(O)S",
   "reaction_energy": -80,
   "barrier": 250,
   "error": 2
  },
  {
   "product": "CN1CCC=CO1.S",
   "reaction_energy": 86,
   "barrier": 259,
   "error": 2,
   "type": "loss of hydrogen sulfide"
  }
 ]
}

---

{
 "reactant": "CC[SiH](C[SiH3])OSC#N",
 "reactions_kj_mol": [
  {
   "product": "CC[Si](=O)C[SiH3].N=C=S",
   "reaction_energy": 15,
   "barrier": 185,
   "error": 3
  },
  {
   "product": "CC[SiH]1C[SiH2]N=CSO1",
   "reaction_energy": -118,
   "barrier": 239,
   "error": 3
  },
  {
   "product": "CCO[SiH](C[SiH3])SC#N",
   "reaction_energy": -121,
   "barrier": 281,
   "error": 9
  },
  {
   "product": "CC[Si@H]1OSC(=N)[C@@H]1[SiH3]",
   "reaction_energy": -27,
   "barrier": 357,
   "error": 3
  }
 ]
}

---

{
 "reactant": "NC(=O)N=C=C=O",
 "reactions_kj_mol": [
  {
   "product": "N#CC(=O)O[C]N",
   "reaction_energy": 7,
   "barrier": 134,
   "error": 2,
   "type": "[2,3] sigmatropic shift"
  },
  {
   "product": "N=C1[NH+]=C=C([O-])O1",
   "reaction_energy": -8,
   "barrier": 180,
   "error": 2
  },
  {
   "product": "N=C(O)N=C=C=O",
   "reaction_energy": 70,
   "barrier": 224,
   "error": 2,
   "type": "[1,3] hydrogen shift"
  },
  {
   "product": "NC1=NC2=C(O1)O2",
   "reaction_energy": 324,
   "barrier": 331,
   "error": 9
  }
 ]
}

---

{
 "reactant": "C#CC1OCCOB1CN",
 "reactions_kj_mol": [
  {
   "product": "NCB1C=C=COCCO1",
   "reaction_energy": 21,
   "barrier": 112,
   "error": 3,
   "type": "[1,3] shift of a group"
  },
  {
   "product": "C=C=CB(CN)OCC=O",
   "reaction_energy": -32,
   "barrier": 212,
   "error": 3
  },
  {
   "product": "C#CC(O)B(CN)OC=C",
   "reaction_energy": 37,
   "barrier": 340,
   "error": 3
  }
 ]
}

---

{
 "reactant": "C=C(C)[C@H](C)[C@@H](C)N",
 "reactions_kj_mol": [
  {
   "product": "C[C@H]1NC(C)(C)[C@@H]1C",
   "reaction_energy": 14,
   "barrier": 313,
   "error": 2
  },
  {
   "product": "C=C(C)/C(C)=C/C.N",
   "reaction_energy": 48,
   "barrier": 319,
   "error": 2,
   "type": "loss of ammonia"
  },
  {
   "product": "C[C@@H]1[C@@H](C)NC[C@H]1C",
   "reaction_energy": -41,
   "barrier": 417,
   "error": 2
  },
  {
   "product": "C=C(C)CC.CC=N",
   "reaction_energy": 77,
   "barrier": 440,
   "error": 2
  },
  {
   "product": "C=C(C)C(N)C(C)C",
   "reaction_energy": 12,
   "barrier": 487,
   "error": 2
  }
 ]
}